Calculated barriers (gas phase, no zero-point energy; relative to separate molecules; closed-shell steps only)

reaction, barrier (kcal/mol)
CCC(OCNN)C(C)=O -> C=[NH+][NH-].CCC(O)C(C)=O | 49.6 ± 0.7
CCC(OCNN)C(C)=O -> C=NN.CCC(O)C(C)=O | 50.2 ± 0.7
CCC(OCNN)C(C)=O -> CCC(O[CH-]N[NH3+])C(C)=O | 73.9 ± 0.7
C=C/N=C(/C)F.CC=C=C=CC -> CC#C/C(=C\C)C(C)/N=C(/C)F | 29.5 ± 0.8
C#CCC(=O)OPC -> C#CCC(=O)O.C=P | 46.1 ± 0.6
C#CCC(=O)OPC -> C#CCC=O.CP=O | 55.5 ± 0.6
C#CCC(=O)OPC -> CP1C=CCC(=O)O1 | 59.9 ± 2.1
C#CCC(=O)OPC -> C#C/C=C(/O)OPC | 68.4 ± 0.6
C#CCC(=O)OPC -> C#CC=C=O.CPO | 71.0 ± 0.6
C#CCC(=O)OPC -> CPOc1ccco1 | 75.1 ± 0.6
C#CCC(=O)OPC -> CPOC1C=C=CO1 | 85.2 ± 0.6
C[C@]1(Cl)CC[SiH2][C@H]1Cl -> C=C1CC[SiH2]C1Cl.Cl | 48.1 ± 0.6
C[C@]1(Cl)CC[SiH2][C@H]1Cl -> CC1=CC[SiH2]C1Cl.Cl | 50.2 ± 0.6
C[C@]1(Cl)CC[SiH2][C@H]1Cl -> C[C@]1(Cl)CC[Si@@H](Cl)C1 | 56.1 ± 0.6
C[C@]1(Cl)CC[SiH2][C@H]1Cl -> CC1CC[SiH2]C1(Cl)Cl | 61.3 ± 0.6
C[C@]1(Cl)CC[SiH2][C@H]1Cl -> C[C@H]1[C@@H](Cl)C[SiH2][C@H]1Cl | 65.4 ± 0.6
C[C@]1(Cl)CC[SiH2][C@H]1Cl -> CC1(Cl)C=[SiH]CC1.Cl | 75.8 ± 2.1
CCC(C)=C=C(C)CCl -> C=C(C)/C(Cl)=C(\C)CC | 48.0 ± 0.6
CCC(C)=C=C(C)CCl -> C=C.CC#CC(C)CCl | 59.2 ± 0.7
CC/C(C)=C(\C#CN)NC -> CNC(=C=CN)C1(C)CC1 | 60.7 ± 2.1
C[C@H](N[SiH3])O[C@@H](N)F -> CC=N.F[SiH3].NC=O | 13.8 ± 0.6
C[C@H](N[SiH3])O[C@@H](N)F -> CC(N[SiH3])OC=N.F | 35.0 ± 0.6
C[C@H](N[SiH3])O[C@@H](N)F -> CC=N.NC(F)O[SiH3] | 35.8 ± 0.6
C[C@H](N[SiH3])O[C@@H](N)F -> CC(O)N[SiH3].N=CF | 62.1 ± 0.6
C=C(C=C=C=NN)CS -> NN=C=C1C=C(CS)C1 | 39.1 ± 0.7
C=C(C=C=C=NN)CS -> C=C(C[S-])CC#CN=[NH2+] | 43.7 ± 2.1
C=C(C=C=C=NN)CS -> C=C(CS)CC#CN=N | 68.0 ± 0.6